Easiest computed reactions found for O=[N+]([O-])CS, by partner (gas phase, no zero-point energy; relative to separate molecules; products apart, ions in contact; closed-shell steps only; machine-learned potential)

- trimethylphosphine → CP1(C)(C)ON(CS)O1 (barrier 16.0 ± 0.6 kcal/mol, reaction energy -19.2 ± 0.7 kcal/mol)
- hydrogen chloride → O=[N+](O)CS.[Cl-] (barrier 28.8 ± 0.4 kcal/mol, reaction energy 26.5 ± 0.4 kcal/mol)
- dimethylamine → C[NH+](C)C[S-].O=NO (barrier 32.6 ± 0.6 kcal/mol, reaction energy 11.4 ± 0.6 kcal/mol)
- methanethiol → CSON(O)CS (barrier 33.4 ± 0.5 kcal/mol, reaction energy 6.3 ± 0.5 kcal/mol)
- methyl azide → CN=[N+]=NCS.O=N[O-] (barrier 60.8 ± 2.1 kcal/mol, reaction energy 44.7 ± 2.1 kcal/mol)